Computed reactions, easiest found (gas phase, no zero-point energy; products apart; closed-shell steps only)

{"reactant": "C/N=C(/NC(C)C)C(=O)Br", "reactions_kcal_mol": [{"product": "Br.C=NC(=C=O)NC(C)C", "barrier": 60.4, "reaction_energy": 40.8, "error": 0.7, "type": "loss of hydrogen bromide"}, {"product": "CC(C)/N=C1\\N(C)C1(O)Br", "barrier": 65.0, "reaction_energy": 40.6, "error": 0.7}, {"product": "C/N=C(/N)C(=O)Br.C=CC", "barrier": 80.5, "reaction_energy": 22.1, "error": 0.7, "type": "loss of propene"}]}

{"reactant": "CO[C@H](C)C[C@H](N)S", "reactions_kcal_mol": [{"product": "CO[C@H](C)C[C@H]([NH3+])[S-]", "barrier": 32.7, "reaction_energy": 15.4, "error": 0.6, "type": "[1,3] hydrogen shift"}, {"product": "COC(C)CC=N.S", "barrier": 42.3, "reaction_energy": 17.3, "error": 0.6, "type": "loss of hydrogen sulfide"}, {"product": "COC(C)/C=C\\N.S", "barrier": 46.4, "reaction_energy": 18.6, "error": 0.6, "type": "loss of hydrogen sulfide"}, {"product": "COC(C)/C=C/N.S", "barrier": 50.2, "reaction_energy": 18.2, "error": 0.6, "type": "loss of hydrogen sulfide"}, {"product": "C=CCC(N)S.CO", "barrier": 72.7, "reaction_energy": 20.2, "error": 0.6, "type": "loss of methanol"}, {"product": "COC(C)/C=C\\S.N", "barrier": 77.9, "reaction_energy": 16.2, "error": 0.6, "type": "loss of ammonia"}, {"product": "COC(C)C.NC=S", "barrier": 78.7, "reaction_energy": 7.1, "error": 0.6}]}

{"reactant": "C[C@H](F)[C@](C)(CSN)[C@@H](S)Cl", "reactions_kcal_mol": [{"product": "C[C@H](F)[C@@](C)(C=S)CSN.Cl", "barrier": 36.8, "reaction_energy": 11.8, "error": 0.8, "type": "loss of hydrogen chloride"}, {"product": "C=C[C@](C)(CSN)[C@@H](S)Cl.F", "barrier": 60.5, "reaction_energy": 11.6, "error": 0.8, "type": "loss of hydrogen fluoride"}, {"product": "C[C@H](F)[C@H](C)CSN.S=CCl", "barrier": 81.8, "reaction_energy": 17.4, "error": 0.8}, {"product": "CSN.C[C@H](F)[C@]1(C)S[C@H]1Cl", "barrier": 82.7, "reaction_energy": 14.6, "error": 0.8}]}

{"reactant": "C=C=C(C)C(F)=C=NOC=S", "reactions_kcal_mol": [{"product": "C=C=C(C)C(F)=C=NSC=O", "barrier": 5.8, "reaction_energy": -35.0, "error": 0.8, "type": "[1,3] shift of a group"}, {"product": "C#C/C(C)=C(F)\\C=N\\OC=S", "barrier": 38.4, "reaction_energy": -22.1, "error": 0.8, "type": "[1,5] hydrogen shift"}]}

{"reactant": "C/N=C\\CC(C)=C=COC", "reactions_kcal_mol": [{"product": "C#CC(C)C/C=N\\C.C=O", "barrier": 53.5, "reaction_energy": 13.7, "error": 0.7, "type": "loss of formaldehyde"}]}

{"reactant": "CC[C@H]1N[C@@]1(C)OC", "reactions_kcal_mol": [{"product": "C=C(OC)C(N)CC", "barrier": 63.1, "reaction_energy": -10.0, "error": 0.6}, {"product": "CCC1N=C1C.CO", "barrier": 64.6, "reaction_energy": 23.5, "error": 0.6, "type": "loss of methanol"}, {"product": "C/C=C/C(C)(N)OC", "barrier": 66.8, "reaction_energy": -12.0, "error": 0.6}, {"product": "CCC(=N)C(C)OC", "barrier": 68.1, "reaction_energy": -12.8, "error": 2.1}, {"product": "CC/C(N)=C(/C)OC", "barrier": 68.4, "reaction_energy": -8.6, "error": 0.6}]}

{"reactant": "CC1(N)NCCN(C=O)O1", "reactions_kcal_mol": [{"product": "C/C(N)=N/CCN(O)C=O", "barrier": 26.7, "reaction_energy": 2.5, "error": 0.7}, {"product": "CC(=N)NCCN(O)C=O", "barrier": 31.4, "reaction_energy": 0.0, "error": 0.7}, {"product": "CC(=N)ON(C=O)CCN", "barrier": 61.6, "reaction_energy": 11.6, "error": 0.7}, {"product": "CC(N)(O)NCCN=C=O", "barrier": 67.6, "reaction_energy": -35.8, "error": 2.2}]}

{"reactant": "C[C@H]1CCO[C@@]1(O)CN", "reactions_kcal_mol": [{"product": "CC(CCO)C(=O)CN", "barrier": 45.5, "reaction_energy": 6.7, "error": 0.6}, {"product": "CC1CCOC1=O.[CH2-][NH3+]", "barrier": 56.8, "reaction_energy": 70.0, "error": 0.6}]}

{"reactant": "C/N=C/CN(C)CNC", "reactions_kcal_mol": [{"product": "C/N=C/CNC.C=NC", "barrier": 58.9, "reaction_energy": 17.3, "error": 0.6}, {"product": "C/N=[C-]/C[NH+](C)CNC", "barrier": 65.3, "reaction_energy": 62.1, "error": 0.6, "type": "[1,3] hydrogen shift"}]}

{"reactant": "COCC[CH+]/C=C/CCl", "reactions_kcal_mol": [{"product": "C=[O+]CCC/C=C/CCl", "barrier": 7.9, "reaction_energy": 1.3, "error": 0.6, "type": "[1,5] hydrogen shift"}, {"product": "C/[O+]=C/CC/C=C/CCl", "barrier": 17.1, "reaction_energy": -13.5, "error": 0.6, "type": "[1,3] hydrogen shift"}, {"product": "C[OH+]CCC=C=CCCl", "barrier": 24.4, "reaction_energy": -0.3, "error": 0.6, "type": "[1,5] hydrogen shift"}, {"product": "C/[O+]=C/C(C)/C=C/CCl", "barrier": 30.5, "reaction_energy": -15.0, "error": 0.6}]}

{"reactant": "C[C@H](CS)[C@@H](O)F", "reactions_kcal_mol": [{"product": "CC(C=O)CS.F", "barrier": 47.0, "reaction_energy": 12.0, "error": 0.5, "type": "loss of hydrogen fluoride"}, {"product": "C=C(C)C(O)F.S", "barrier": 76.4, "reaction_energy": 21.7, "error": 0.5, "type": "loss of hydrogen sulfide"}, {"product": "C/C(=C\\F)CS.O", "barrier": 81.0, "reaction_energy": 21.5, "error": 0.5, "type": "loss of water"}, {"product": "CCCS.O=CF", "barrier": 92.7, "reaction_energy": 10.7, "error": 0.5}]}

{"reactant": "C/C(=C\\N)N(O)C(C)C", "reactions_kcal_mol": [{"product": "C/C(=N\\C(C)C)C(N)O", "barrier": 32.4, "reaction_energy": -39.6, "error": 0.7, "type": "[1,3] shift of a group"}, {"product": "C/C(=N/C(C)C)C(N)O", "barrier": 40.4, "reaction_energy": -34.9, "error": 0.6, "type": "[1,3] shift of a group"}, {"product": "C/C(=C\\N)N(C)C(C)O", "barrier": 73.4, "reaction_energy": -27.0, "error": 0.6}]}